Calculated relative energies of isomers, kJ/mol (electronic energies, gas phase; best shapes found; from a machine-learned potential)

CO[C@@H]1COC[C@H]1O  0
C=C(OC)C(O)CO  10 ± 1
CO[C@@]1(C)O[C@@H]1CO  47 ± 1

---

CC1(C)CCNC1  0
C=CC(C)(C)CN  42 ± 2
CC1NCC1(C)C  68 ± 2

---

C/C=N/NC(=N)O  0
CC1NNC(=N)O1  4 ± 2
C=CNNC(=N)O  46 ± 2
CC(O)NNC#N  63 ± 2
CC(O)NN=C=N  85 ± 2

---

O/N=C/[C@]12CO[C@H](C1)OC2  0
OCC1(/C=N/O)C=COC1  30 ± 3
[O-]/[NH+]=C/[C@]12CO[C@H](C1)OC2  57 ± 3
O=NC[C@]12CO[C@H](C1)OC2  70 ± 3
COC1C/C(=C/N=O)CO1  97 ± 3

---

CN1C[Si@@H](C)[Si@@H]1C  0
C/N=C/[SiH](C)[SiH2]C  66 ± 2
C[SiH2][Si]1(C)CN1C  81 ± 2
CN/C=[Si](/C)[SiH2]C  140 ± 2

---

C=CC(=C)C(N)(N)C(C)=O  0
C=CC(=C)C(N)(N)C(=C)O  53 ± 3
C=C=C1COC(C)C1(N)N  70 ± 3
C=C=C1CC(C)(O)C1(N)N  98 ± 3
CC12CC(=CCO1)C2(N)N  250 ± 3